Isomers, calculated energies in kcal/mol (gas phase, electronic energies; best shapes found; ±0.6 kcal/mol)

C=CC(C=C=S)=C(C)C < C=CC(C#CS)=C(C)C < CC(C)=C1C(=C=S)C1C
0.0, 9.4, 19.1

COC1=CCCSC1C < COC(C)C1=CCCS1 < C/C=C\C(=S)C(C)OC < COC(C)C(=S)C1CC1 < C=CCC(=S)C(C)OC
0.0, 1.2, 16.2, 20.7, 21.2

CC/C(C(C)CC)=[N+](/[O-])Cl < CC/C(=N/OCl)C(C)CC < C/C=C(/NOCl)C(C)CC
0.0, 12.5, 24.3

C/C(=C/F)C(N)=S < NC(=S)[C@@H]1C[C@@H]1F < N/C(S)=C1/CC1F < CC(F)C1=C(N)S1
0.0, 11.1, 37.2, 42.2

NN(C=O)C1=CCCC1 < NN(C=O)C1C=CCC1 < C=C1CC(C)NN1C=O < C=CCC(=C)N(N)C=O < C=CC/C(CC=O)=N\N < C=C/C=C1\COCN1N < C=C1C=CCOCN1N
0.0, 1.3, 2.3, 18.2, 21.6, 30.9, 31.9

NC[C@@H]1B(S)CO[C@@H]1O < NCC1[BH-]2[SH+]C2OC1O < NC[C@@H]1[BH2-][S+]=CO[C@@H]1O < NCC(C=O)[BH-]1[SH+]C1O
0.0, 27.5, 28.3, 32.2